Calculated reactions, lowest barriers found (electronic energies, gas phase; reactants and products apart)

reaction, reaction energy, barrier (kJ/mol)
C=CC(=O)CS(C)=O.CCO>>C=CC(O)(CS(C)=O)OCC  -32 ± 3  172 ± 3
C=CC(=O)CS(C)=O.CCO>>CCOC(C)C(=O)CS(C)=O  -67 ± 3  229 ± 3
C=[O+][O-].CC(=O)/C=C/CF>>CC(=O)[C@@H]1OOC[C@H]1CF  -274 ± 3  -27 ± 3
C=[O+][O-].CC(=O)/C=C/CF>>CC1(/C=C/CF)OCOO1  -210 ± 3  -27 ± 3
C=[O+][O-].CC(=O)/C=C/CF>>CC(=O)[C@@H]1COO[C@H]1CF  -270 ± 3  -24 ± 3
C=[O+][O-].CC(=O)/C=C/CF>>C=O.CC(=O)[C@@H]1O[C@H]1CF  -328 ± 3  44 ± 3
C=[O+][O-].CC(=O)/C=C/CF>>CC1(/C=C/CF)COOO1  +3 ± 3  80 ± 3
C=[O+][O-].CC(=O)/C=C/O>>CC(=O)[C@@H]1COO[C@H]1O  -271 ± 2  -20 ± 2
C=[O+][O-].CC(=O)/C=C/O>>CC1(/C=C/O)OCOO1  -198 ± 2  -11 ± 2
C=[O+][O-].CC(=O)/C=C/O>>CC(=O)[C@@H]1OOC[C@H]1O  -247 ± 2  21 ± 2
C=[O+][O-].CC(=O)/C=C/O>>C=O.CC1(/C=C/O)OO1  -83 ± 2  83 ± 2
C=CC(C)=O.C=[O+][O-]>>C=CC1(C)OCOO1  -207 ± 1  -25 ± 1
C=CC(C)=O.C=[O+][O-]>>CC(=O)C1CCOO1  -274 ± 1  -17 ± 1
C=CC(C)=O.C=[O+][O-]>>C=CC(=C)OCOO  -160 ± 1  23 ± 1
C=CC(C)=O.C=[O+][O-]>>C=C=C(C)OCOO  -96 ± 1  42 ± 1
CC(=O)/C=C/S.O=CO>>CC(O)(/C=C/S)OC=O  -23 ± 3  52 ± 3
CC(=O)/C=C/S.O=CO>>CC(=O)CC(S)OC=O  -54 ± 3  142 ± 3
CC(=O)/C=C/S.O=CO>>CC(=C=CS)OC(O)O  +109 ± 3  204 ± 3
C=CC(=O)C[Si](C)(C)C.O=CO>>C=CC(O)(C[Si](C)(C)C)OC=O  -18 ± 4  47 ± 4
C=CC(=O)C[Si](C)(C)C.O=CO>>C[Si](C)(C)C/C(O)=C/COC=O  -35 ± 4  102 ± 4
C=CC(=O)C[Si](C)(C)C.O=CO>>C[Si](C)(C)CC(=O)CCOC=O  -67 ± 4  129 ± 4
C=CC(=O)C[Si](C)(C)C.O=CO>>C[Si](C)(C)CC1=CCOC(O)O1  +2 ± 4  137 ± 4
C=CC(=O)Cc1cccs1.O=CO>>O=C(O)C/C=C(\O)Cc1cccs1  -86 ± 4  173 ± 4
C=CC(=O)Cc1cccs1.O=CO>>CC(OC=O)C(=O)Cc1cccs1  -69 ± 4  230 ± 4
CC(=O)/C=C\OC(F)(F)F.O=CO>>CC(=C=COC(F)(F)F)OC(O)O  +108 ± 4  193 ± 4
CC(=O)/C=C\OC(F)(F)F.O=CO>>C/C(=C/COC(F)(F)F)OC(=O)O  -74 ± 4  215 ± 4
CC(=O)/C=C\OC(F)(F)F.O=CO>>CC(=O)CC(OC=O)OC(F)(F)F  -75 ± 4  222 ± 4
C=CC(=O)CCl.O=CO>>C=CC(O)(CCl)OC=O  -33 ± 3  43 ± 3
C=CC(=O)CCl.O=CO>>O=COCCC(=O)CCl  -64 ± 3  146 ± 3
C=CC(=O)CCl.O=CO>>CC(OC=O)C(=O)CCl  -68 ± 3  155 ± 3
C=CC(=O)CCl.O=CO>>O=C(O)C/C=C(\O)CCl  -99 ± 3  173 ± 3
C=CC(=O)CCl.O=CO>>C/C=C(/CCl)OC(=O)O  -87 ± 3  186 ± 3
CC(=O)/C=C/C(C)(C)C.O=CO>>CC(C)(C)/C=C/C(C)(O)OC=O  -23 ± 2  48 ± 2
CC(=O)/C=C/C(C)(C)C.O=CO>>CC(=O)C(CC(C)(C)C)OC=O  -47 ± 2  172 ± 2
CC(=O)/C=C/OC(F)(F)F.O=CO>>CC(=O)CC(OC=O)OC(F)(F)F  -69 ± 4  121 ± 4
C#CC/C=C/C(C)=O.O=CO>>C#CC/C=C/C(C)(O)OC=O  -26 ± 2  46 ± 2
C#CC/C=C/C(C)=O.O=CO>>C#CCC(CC(C)=O)OC=O  -62 ± 2  136 ± 2
C#CC/C=C/C(C)=O.O=CO>>CC(=O)/C=C/C/C=C/OC=O  -108 ± 2  154 ± 2
C#CC/C=C/C(C)=O.O=CO>>C#CCCC(OC=O)C(C)=O  -55 ± 2  179 ± 2
C#CC/C=C/C(C)=O.O=CO>>C=C(C/C=C/C(C)=O)OC=O  -114 ± 2  228 ± 2